Calculated reactions (gas phase, no zero-point energy; relative to separate molecules; closed-shell steps only; machine-learned potential)

# C[S+]1COC(C)(O)O1
1. C=[S+]COC(C)=O.O; barrier 2.14 ± 0.03 eV
2. C/[S+]=C\OC(C)=O.O; barrier 2.65 ± 0.02 eV
3. C=[S+]COC(C)(O)O; barrier 2.72 ± 0.02 eV


# C/C=C(\OC)OP(C)OC=S
1. C=POC=S.CCC(=O)OC; barrier 1.79 ± 0.03 eV
2. C=PO/C(=C/C)OC.O=CS; barrier 2.25 ± 0.03 eV
3. CC=C=O.COP(C)OC=S; barrier 2.49 ± 0.03 eV


# C=P.NCCCBr
1. CPNCCCBr; barrier 1.20 ± 0.02 eV
2. NCCCCPBr; barrier 2.18 ± 0.03 eV
3. CPC(N)CCBr; barrier 3.18 ± 0.02 eV
4. CPC(CN)CBr; barrier 3.19 ± 0.02 eV


# CCCC1=C(C)S1
1. CCCC(C)=C=S; barrier 1.58 ± 0.02 eV
2. CCC=C=C(C)S; barrier 1.93 ± 0.02 eV
3. C=C=C(S)CCC; barrier 2.04 ± 0.02 eV


# C=[N+](C)[O-].CC(=O)NCCBr
1. C=[N+](C)OCCNC(C)=O.[Br-]; barrier 0.95 ± 0.03 eV
2. C=C/[NH+]=C(/C)O.C=[N+](C)[O-].[Br-]; barrier 1.68 ± 0.03 eV
3. CC(=O)NCCON(C)CBr; barrier 1.95 ± 0.03 eV
4. CC(=N)O.[CH]N(C)OCCBr; barrier 2.56 ± 0.03 eV
5. C=NOC(C)(NCCBr)OC; barrier 3.16 ± 0.03 eV


# C1=CCC=C1.CC(Br)OC(F)(F)F
1. C[C@H](OC(F)(F)F)[C@H]1C=C[C@@H](Br)C1; barrier 2.44 ± 0.10 eV
2. FC(F)(F)O[C@H](Br)C[C@@H]1C=CCC1; barrier 2.54 ± 0.04 eV
3. FC(F)(F)O[C@H](Br)C[C@H]1C=CCC1; barrier 2.55 ± 0.04 eV
4. FC(F)(F)OC(Br)CC1CC=CC1; barrier 3.85 ± 0.04 eV
5. C[C@H](Br)OC(F)(F)[C@H]1CC=C[C@H]1F; barrier 4.15 ± 0.04 eV
6. CC(Br)OC(F)(F)C1=CC=CC1.F; barrier 4.35 ± 0.04 eV


# CC(S)Br
1. Br.CC=S; barrier 1.61 ± 0.01 eV
2. C[CH-][SH+]Br; barrier 1.87 ± 0.01 eV
3. Br.C=CS; barrier 1.98 ± 0.01 eV
4. C=CBr.S; barrier 3.20 ± 0.09 eV
5. CC(=S)Br.[H][H]; barrier 3.72 ± 0.01 eV
6. SCCBr; barrier 4.32 ± 0.09 eV


# C=N/N=C1/CO1.FN1CC1=S
1. C=NN(SC1=NC1)C(=O)CF; barrier 0.90 ± 0.03 eV
2. CN(/N=C1/CO1)SC1=CN1F; barrier 1.75 ± 0.04 eV